Substituent effects on [R]CCBr with cyanomethanide (substitution at carbon), calculated (electronic energies, gas phase; relative to the pair in contact; products in contact; lowest routes found; from a machine-learned potential, ±0.6 kcal/mol)

R = chloromethyl: ClCCCBr.[CH2-]C#N → N#CCCCCCl.[Br-]

| R | barrier (kcal/mol) | reaction energy (kcal/mol) |
|---|---|---|
| methoxycarbonyl | 8.4 | -55.4 |
| formyl | 7.9 | -56.1 |
| hydroxy | 13.8 | -56.9 |
| silyl | 6.7 | -51.9 |
| isopropyl | 10.1 | -58.3 |
| chloromethyl | 5.4 | -54.4 |
| acetyl | 6.8 | -58.0 |
| aminomethyl | 6.0 | -57.7 |